Isomers by computed energy, kcal/mol (electronic energies, gas phase; best shapes found; machine-learned potential, ±0.6 kcal/mol)

BN1CC(=O)OC1=S < BN(S)C(=O)C=C=O < O=C1CC2=[N+]([BH2-]O1)S2 < BN1SC12CC(=O)O2
0, 27, 43, 45

C/N=C(\C)CC1(F)CCO1 < C/N=C(/C)CC1(F)CCO1 < C[C@@]1(C[C@]2(F)CCO2)CN1 < CC1(C/C(F)=C/CO)CN1
0, 2, 11, 13

COC(C)C(=O)N=C=O < COC(C)C(=O)OC#N < CO/C(C)=C(/O)OC#N < CO[C@@H]1C[C@]1(O)OC#N
0, 25, 50, 57

CC1=NN[C@@H]2C[C@@H]2C1 < C=C1C[C@H]2C[C@H]2NN1 < C=C(C)NNC1C=C1 < CC1=N[NH2+][C-]2CC2C1
0, 17, 54, 60

C=C1O/C(=C/Cl)SC1=C < C=C=C(O)CC(Cl)=C=S < C=C(O)C(=C)SC#CCl < OC1=C(SC#CCl)CC1
0, 32, 35, 42

C[C@@H]1CC[C@H](OC#N)C1 < C[C@H]1C[C@@H]2C[C@H]1N[C]O2 < [C]1NC[C@@H]2CC[C@@H](C2)O1
0, 18, 27

CC1=C(C)C(C)CC1 < C=C1CCCCC1C < C=C1CC[C@@H](C)[C@H]1C < C[C@@H]1CC[C@@H]2C[C@@]21C
0, 1, 6, 9

C[C@@]1(Cl)C[C@H](Cl)CS1 ≈ C[C@@]1(Cl)CC[C@H](Cl)S1 < C/C(Cl)=C/CC(S)Cl ≈ C/C(Cl)=C\CC(S)Cl < C=C(Cl)CCC(S)Cl
0, 0, 18, 18, 19

Cc1nc(=S)[nH]n1C < C=C(N=C=S)N(C)N < CN(N)C1=NC(=S)C1
0, 26, 33

C/C=C\[Si](C)(O)O < CCC(=O)[SiH](C)O < C/C(=C\O)[SiH](C)O < C/C=C(\O)[SiH](C)O < CC[C@@]1(O)O[Si@@H]1C
0, 38, 41, 43, 71